Isomers by computed energy, kcal/mol (gas phase, electronic energies; best shapes found; machine-learned potential)

CNC#CC(C)C#N  0.0
C=[NH+]/[C-]=C/C(C)C#N  25.5 ± 0.6
CN=C=C1C(=N)C1C  26.6 ± 0.6
CNC#CC1(C)C=N1  39.1 ± 0.6

C=C1N=C(C)OCC1C  0.0
C=C(C)/C(C)=N/C(C)=O  0.1 ± 0.6
C=C(C)C(=C)/N=C(/C)O  8.0 ± 0.6

C=C=C1C=NOC1  0.0
C#CC1=CNOC1  15.7 ± 0.5
C=C1C/C1=C\N=O  38.0 ± 2.1
[C-]#[N+]OCC=C=C  43.8 ± 0.5

NC(S)(C=O)C(=O)O  0.0
N=C(C(=O)O)C(O)S  2.1 ± 0.6
N[C@@]1(C(=O)O)O[C@H]1S  15.7 ± 0.6